[1,2] shift of a group, calculated reaction energy and barrier (electronic energies, gas phase; closed-shell steps only)

reaction energy, barrier in kcal/mol
- PC12BN1CCCC2 → PC1=[N+]2CCCC[BH-]12: 10.5 ± 0.6, 51.8 ± 0.6
- CN1C=CC1[SiH3] → C[N+]1=CC([SiH3])[CH-]1: 23.5 ± 0.5, 28.6 ± 0.4
- Cn1[c-][n+](C)cc1CCO → Cc1ncc(CCO)n1C: -33.5 ± 0.7, 60.0 ± 0.7
- CC[Si@@H]1[C@H]2O[C@H]21 → CC[Si@H]1[C@@H]2[CH-][O+]21: 33.6 ± 0.4, 35.4 ± 0.4
- O=[N+]([O-])C1CO1 → O=NOC1CO1: -2.5 ± 0.4, 60.2 ± 0.4
- C#CC(=S)SC#N → C#C[C]SSC#N: 26.1 ± 0.5, 48.5 ± 2.1
- CC1(P)CN=C(O)N1 → CC1=[PH2]NC(O)=NC1: 33.2 ± 0.6, 65.6 ± 0.6
- C=C[Si@H]([C@H](C)S)[C@@](C)(Cl)Br → C=C[SiH]([SH+][CH-]C)C(C)(Cl)Br: 55.6 ± 0.7, 71.4 ± 0.7
- C/[O+]=C(\O)C1(S)S[BH-]1C → COC1(O)[BH-](C)[S+]=C1S: 1.9 ± 0.6, 7.8 ± 0.6
- Cn1[c-][n+](C)cc1CCO → C/N=C1\C(CCO)=CN1C: 23.2 ± 0.7, 90.8 ± 0.8